Easiest reactions found, calculated (electronic energies, gas phase; reactants and products apart; machine-learned potential, ±4 kJ/mol)

reaction, reaction energy, barrier (kJ/mol)
CC1=C(N)CS1.NC1=CCC1O>>C[C@]1([C@]2(N)CC[C@H]2O)SCC1=N  -146  119
CC1=C(N)CS1.NC1=CCC1O>>CC1SCC1=N.NC1=CCC1O  -16  138